Computed reactions, easiest found (electronic energies, gas phase; products apart; from a machine-learned potential)

reactant: C=C(O)O/C=C1\CO1
product: C=C=O.O=CC1CO1
barrier: 32 ± 1 kcal/mol
reaction energy: -11 ± 1 kcal/mol

reactant: C=C(O)O/C=C1\CO1
product: C=C=O.O/C=C1\CO1
barrier: 45 ± 1 kcal/mol
reaction energy: +10 ± 1 kcal/mol

reactant: C=C(O)O/C=C1\CO1
product: OC1=[O+][CH-]C2(CO2)C1
barrier: 47 ± 1 kcal/mol
reaction energy: +16 ± 2 kcal/mol

reactant: C=C(O)O/C=C1\CO1
product: CC(=O)O/C=C1\CO1
barrier: 49 ± 1 kcal/mol
reaction energy: -29 ± 1 kcal/mol

reactant: C=C(O)O/C=C1\CO1
product: C#CO.O=CC1CO1
barrier: 63 ± 1 kcal/mol
reaction energy: +22 ± 1 kcal/mol